Calculated start, saddle point and product (gas phase, no zero-point energy; from a machine-learned potential, ±2 kJ/mol)

F[C@]1(SP)C[C@]12CS2 → C=C([S-])C/C(F)=[S+]/P

Start (Å)
F -1.2 -1.4 0.8
C -0.7 -0.1 0.6
S 0.2 0.6 1.9
P 2.0 -0.5 1.7
C -1.6 0.8 -0.3
C -0.3 0.2 -0.8
C 0.0 -0.6 -2.0
S 1.1 0.9 -1.6
H 2.2 -0.8 3.0
H 2.9 0.6 1.7
H -1.6 1.9 0.0
H -2.5 0.4 -0.6
H -0.6 -0.5 -2.9
H 0.5 -1.5 -1.8

Saddle point (Å), 187 kJ/mol above the start
F -1.0 -1.4 0.7
C -0.6 -0.1 0.6
S 0.3 0.6 1.9
P 2.2 -0.3 1.5
C -1.6 0.7 -0.2
C -0.2 0.2 -0.9
C -0.4 -0.9 -1.8
S 1.0 1.3 -1.3
H 2.5 -0.7 2.8
H 2.9 0.9 1.5
H -1.5 1.8 -0.1
H -2.5 0.3 -0.5
H -0.2 -0.7 -2.9
H -0.5 -1.9 -1.5

Product (Å), 95 kJ/mol from the start
F -0.3 -1.7 1.0
C -0.6 -0.4 1.1
S 0.6 0.7 1.5
P 2.3 -0.6 1.9
C -1.4 0.2 -0.1
C -0.4 0.4 -1.3
C -0.7 -0.2 -2.4
S 1.1 1.3 -1.0
H 2.3 -0.4 3.3
H 3.1 0.5 1.7
H -1.8 1.2 0.2
H -2.2 -0.4 -0.4
H -0.1 -0.0 -3.3
H -1.6 -0.7 -2.6

Changing bonds at start, saddle and product (Å; atoms numbered as listed): C2–C6 1.47, 1.56, 2.45; C7–S8 1.84, 2.68, 2.72


C/N=C(\S)C(N)CN → C/N=C1\NCC1N.S (loss of hydrogen sulfide)

Start (Å)
C 1.1 -0.4 -2.4
N 0.2 -0.4 -1.3
C 0.5 -0.4 -0.1
S 2.2 -0.5 0.6
C -0.5 -0.4 1.0
N -1.5 -1.5 0.9
C -1.3 0.9 1.0
N -0.3 2.0 1.2
H 1.8 0.5 -2.3
H 1.8 -1.3 -2.3
H 0.6 -0.4 -3.3
H 2.8 -0.5 -0.6
H -0.0 -0.5 2.0
H -1.0 -2.4 1.0
H -1.8 -1.5 -0.1
H -1.7 1.0 0.0
H -2.1 0.9 1.7
H -0.0 2.1 2.2
H -0.8 2.9 1.0

Saddle point (Å), 208 kJ/mol above the start
C 1.2 0.2 -2.1
N 0.3 -0.6 -1.3
C 0.2 -0.3 -0.1
S 2.1 -0.4 1.4
C -0.9 -0.8 0.9
N -2.0 -1.5 0.4
C -1.2 0.7 1.3
N -0.0 1.2 0.5
H 1.1 1.3 -2.0
H 2.2 -0.1 -1.9
H 1.0 -0.0 -3.2
H 3.0 0.0 0.4
H -0.5 -1.3 1.7
H -1.9 -2.5 0.4
H -2.2 -1.2 -0.6
H -2.1 1.1 0.9
H -1.1 1.0 2.4
H 0.8 1.4 1.0
H -0.3 2.0 -0.2

Product (Å), 72 kJ/mol from the start
C 0.8 0.3 -2.6
N 0.2 -0.7 -1.6
C -0.1 -0.2 -0.5
S 2.3 0.3 2.7
C -0.9 -0.8 0.7
N -2.1 -1.5 0.5
C -1.0 0.7 1.2
N -0.0 1.0 0.2
H 0.5 1.3 -2.4
H 1.9 0.2 -2.4
H 0.6 -0.1 -3.6
H 3.4 -0.0 2.1
H -0.2 -1.3 1.4
H -1.9 -2.5 0.3
H -2.6 -1.2 -0.3
H -2.0 1.1 1.0
H -0.7 0.9 2.2
H 1.7 0.7 1.6
H -0.0 1.9 -0.3

Bond lengths, start to saddle to product (Å; atoms in order): C3–S4 1.77, 2.49, 4.05; N8–H18 1.01, 1.03, 2.26; C3–N8 2.89, 1.64, 1.41; S4–H18 3.76, 2.25, 1.34


CC(F)OC#CNP → CC(F)O/C=[C-]/[NH+]=P ([1,4] hydrogen shift)

Start (Å)
C 1.1 -1.0 -2.7
C 0.2 -0.6 -1.6
F -0.5 -1.7 -1.1
O 1.0 -0.1 -0.6
C 0.3 0.5 0.4
C -0.2 1.1 1.3
N -0.9 1.6 2.3
P -1.4 0.8 3.7
H 1.8 -1.7 -2.4
H 1.7 -0.1 -3.1
H 0.5 -1.4 -3.5
H -0.5 0.2 -1.9
H -1.0 2.6 2.3
H -2.1 -0.3 3.1
H -0.3 0.0 4.0

Saddle point (Å), 140 kJ/mol above the start
C 0.9 -1.4 -2.1
C 0.1 -0.6 -1.1
F -0.8 -1.4 -0.5
O 1.0 -0.1 -0.1
C 0.5 0.8 0.8
C -0.4 1.7 0.7
N -1.1 1.9 1.8
P -1.1 0.6 2.9
H 1.4 -2.2 -1.6
H 1.7 -0.7 -2.6
H 0.3 -1.7 -2.9
H -0.4 0.3 -1.5
H -1.3 2.8 2.2
H -1.5 -0.4 2.0
H 0.4 0.4 2.2

Product (Å), 24 kJ/mol from the start
C 0.9 -0.9 -2.5
C 0.1 -0.4 -1.2
F -0.8 -1.4 -0.9
O 1.0 -0.3 -0.2
C 0.6 0.3 0.9
C -0.6 1.0 1.1
N -1.2 1.4 2.2
P -1.7 0.6 3.5
H 1.4 -1.8 -2.2
H 1.6 -0.2 -2.8
H 0.2 -1.1 -3.3
H -0.4 0.5 -1.4
H -1.4 2.4 2.1
H -1.3 -0.6 3.1
H 1.3 0.4 1.7

Changing bonds at start, saddle and product (Å; atoms numbered as listed): P8–H15 1.41, 1.69, 3.60; C5–H15 3.67, 1.45, 1.09